Partners for C1CC1C1CN1: lowest calculated barriers found (gas phase, electronic energies; reactants and products apart; closed-shell steps only; ±0.7 kcal/mol)

| partner | products | barrier (kcal/mol) | reaction energy (kcal/mol) |
|---|---|---|---|
| formaldehyde oxide | C=O.[O-][NH+]1CC1C1CC1 | 15.1 | -38.8 |
| performic acid | O=CO.[O-][NH+]1CC1C1CC1 | 16.8 | -9.2 |
| formic acid | OC(O)N1CC1C1CC1 | 35.2 | -2.0 |
| isoprene | C/C=C(/C)CN1CC1C1CC1 | 40.8 | -16.2 |
| hydrogen fluoride | NC(CF)C1CC1 | 45.5 | -23.6 |
| phosphoric acid | OP1(O)(O)NCC(C2CC2)O1 | 45.9 | -19.6 |
| nitrone | CN1CNC(C2CC2)CO1 | 52.1 | -39.8 |
| hydrogen cyanide | N=CN1CC1C1CC1 | 53.5 | -12.4 |
| silane | C=CC1CC1.N[SiH3] | 54.9 | -36.7 |
| vinyl alcohol | C[C@@H](O)N1C[C@@H]1C1CC1 | 70.7 | -24.7 |
| N,N-dimethylvinylamine | CN(C)CCN1CC1C1CC1 | 84.7 | -14.9 |
| methyl vinyl ether | CO[C@@H](C)C1([C@@H]2CN2)CC1 | 89.0 | -23.6 |